[1,6] hydrogen shift, calculated (gas phase, no zero-point energy; closed-shell steps only)

barrier, reaction energy in kcal/mol
C=C(N)/N=C(/F)N(C)N → C/C(N)=N\[C-](F)[N+](C)=N: 22.0 ± 0.6, 12.0 ± 0.6
C=C1CP=C(C#C[O-])C1=[NH2+] → C=C1CP=C(C#CO)C1=N: 27.9 ± 2.1, 9.3 ± 2.1
C=C=C(O)C(=S)C(C)SC → C=C/C(O)=C(/[S-])C(C)[S+]=C: 37.6 ± 2.1, 17.1 ± 2.1
C/C=C(\C=O)SC#N → C=C/C(=C\[O-])[S+]=C=N: 49.2 ± 0.6, 46.3 ± 0.6
CC=C=NC(C)=C=NCC → C=CC#[N+][C-](C)/C=N/CC: 57.1 ± 0.7, 6.1 ± 0.7
CC1=C=NC(=N)N1 → C=C1[C]N=C(N)N1: 79.1 ± 2.1, -12.7 ± 2.1